Isomers by computed energy, kcal/mol (electronic energies, gas phase; best shapes found; from a machine-learned potential, ±0.3 kcal/mol)

O=CC1COC1=O  0.0
O=C=C(C=O)CO  6.1
O=C1OC/C1=C\O  7.0